Isomers by computed energy, kcal/mol (electronic energies, gas phase; best shapes found; ±0.6 kcal/mol)

isomer,energy
CC1(CCl)CCNCO1,0.0
C=CC(Cl)(CC)OCN,12.8
C=CC(C)(CCl)OCN,17.3

isomer,energy
NOC(=O)NC(=O)O,0.0
NOC(=O)N=C(O)O,7.5
O=C1NC(O)(O)NO1,8.6
NO/C(O)=N\C(=O)O,17.6

isomer,energy
C[C@@]1(O)N[C@@H](O)P(CCN)N1,0.0
CC(NO)(NC=O)PCCN,43.4
C/C(=N\O)NC(O)PCCN,46.0
CC(N)(NO)P(C=O)CCN,52.4
C[C@@]1(NO)N[C@@H](O)P1CCN,57.0
C[C@@]1([N-]O)[NH2+][C@@H](O)P1CCN,110.7

isomer,energy
O=C1CCNCO1,0.0
C=NCCC(=O)O,3.4
OC1=CCNCO1,17.4
C=NCC=C(O)O,25.2
C=NCOC(=C)O,37.2